Computed reactions, easiest found (gas phase, electronic energies; ±0.6 kcal/mol)

product, reaction energy, barrier (kcal/mol)

Reactions of CC1=CN[C@H]2[C@H](C)[C@@]12C
CC1=C(C)C(C)C=[NH+][CH-]1	+7.6	12.9
C/C=C/C(C)=C(/C)C=N	-1.9	52.4
C=CC1(C)CNC=C1C	-4.0	74.4
C[C@@H]1[C@@H]2N[C@@H]3[C@@]1(C)[C@@]32C	+32.2	83.9